Easiest reactions found, calculated (gas phase, no zero-point energy; reactants and products apart; closed-shell steps only; from a machine-learned potential)

Reactions of CCCC(O)C(N)=O

| product | reaction energy (kcal/mol) | barrier (kcal/mol) |
|---|---|---|
| CCC[C@H]1O[C@@]1(N)O | 31.7 ± 0.6 | 47.5 ± 0.6 |
| CCCC(O)C(=N)O | 12.7 ± 0.6 | 48.0 ± 0.6 |
| CCCC=O.N.[C-]#[O+] | 30.1 ± 0.6 | 58.8 ± 0.6 |
| CCC/C(O)=C(/N)O | 25.6 ± 0.6 | 70.5 ± 0.6 |
| CC/C=C/C(N)=O.O | 12.9 ± 0.6 | 73.6 ± 0.6 |
| CCC.NC(=O)C=O | 17.9 ± 0.6 | 89.4 ± 0.6 |
| CCCCO.N=C=O | 20.3 ± 0.6 | 89.8 ± 0.6 |

---

Reactions of C[C@H]1[C@@H]2N(C)[C@]12CN

| product | reaction energy (kcal/mol) | barrier (kcal/mol) |
|---|---|---|
| C=N[C@@]1(CN)C[C@@H]1C | -31.4 ± 0.6 | 80.9 ± 0.6 |
| C=N.C[C@H]1[C@H]2[C@@H]1N2C | 26.6 ± 0.6 | 88.4 ± 0.6 |

---

Reactions of C1#S#CC=C1.CC12CN1C2=O

| product | reaction energy (kcal/mol) | barrier (kcal/mol) |
|---|---|---|
| CC1=C([O-])N(C2=CC=C=[S+]2)C1 | -66.3 ± 2.2 | -3.4 ± 0.8 |
| C[C@]12CN(C1=O)[C@]13C=C[C@@]12S3 | -64.6 ± 0.8 | 24.7 ± 0.8 |

---

Reactions of C[C@H](CN)[C@H](C#CF)OCBr

| product | reaction energy (kcal/mol) | barrier (kcal/mol) |
|---|---|---|
| C=O.CC(C=C=C(F)Br)CN | 2.0 ± 0.8 | 35.5 ± 0.8 |
| CC(C=C=CF)CN.O=CBr | -10.5 ± 0.8 | 40.0 ± 0.8 |

---

Reactions of C[O+](COCN)[BH-]1SC2OC12F

| product | reaction energy (kcal/mol) | barrier (kcal/mol) |
|---|---|---|
| C[O+](COCN)[BH-]1S[C]C1(O)F | 28.9 ± 0.8 | 51.4 ± 0.8 |
| C.NCOCOB1S[C@H]2O[C@@]12F | -35.2 ± 0.8 | 64.4 ± 0.8 |
| C[C@]1(F)O[C@@H]1SBOCOCN | -58.0 ± 0.9 | 65.9 ± 0.8 |
| C[O+](C)[BH-]1SC2OC12F.NC=O | -5.9 ± 0.8 | 101.3 ± 0.9 |

---

Reactions of O=NO[C@H](Cl)[C@H](Br)CCl

| product | reaction energy (kcal/mol) | barrier (kcal/mol) |
|---|---|---|
| O=CC(Br)CCl.O=NCl | 7.5 ± 0.6 | 24.3 ± 0.7 |
| N=O.O=C(Cl)C(Br)CCl | 4.9 ± 0.6 | 34.3 ± 0.6 |
| O=CCl.O=NC(Br)CCl | 7.2 ± 0.6 | 62.1 ± 0.7 |
| O=NO[C@@H](CCl)[C@H](Cl)Br | 3.6 ± 0.6 | 66.7 ± 0.6 |
| C=C(Br)C(Cl)ON=O.Cl | 20.0 ± 0.6 | 67.6 ± 0.6 |
| O=N[C@H](Cl)[C@@H](Br)[C@H](O)Cl | -1.9 ± 0.6 | 68.4 ± 0.7 |